[R]C=C=C with vinyl alcohol (addition): calculated barriers for 13 substituents R (electronic energies, gas phase; relative to separate molecules; lowest routes found; ±0.5 kcal/mol)

R = methoxy: C=C=COC.C=CO → C=CC(CC=O)OC

barrier relative to R = H, reaction energy (kcal/mol)
- dimethylamino  -15  -39
- amino  -11  -42
- methoxy  -5  -44
- hydroxy  -4  -46
- fluoro  -3  -49
- carboxymethyl  -2  -42
- ethyl  -1  -42
- propargyl  -1  -43
- chloro  0  -46
- fluoromethyl  0  -43
- H  0  -43
- cyano  1  -41
- formyl  2  -40
(R = H: 31 kcal/mol)